Isomers by computed energy, kcal/mol (gas phase, no zero-point energy; best shapes found; from a machine-learned potential)

CCC([SiH3])=C=O < CCC#CO[SiH3] < C/C=C\[C]O[SiH3] < CC/C=[C-]/[O+]=[SiH2]
0, 14 ± 1, 35 ± 1, 53 ± 2

---

N=Cc1oc(=O)ccc1N < N=C=C1OC(O)=CC=C1N < N=C=C1O[C@@]2(O)C=C[C@@]12N ≈ N=C=C1O[C@@H]2C=C(O)[C@]12N
0, 44 ± 1, 84 ± 1, 84 ± 1

---

O=C1NCS[C@@]2(Br)CN[C@@H]12 < O=C1NCS[C@@]2(Br)CN[C@H]12 < NCSC1=C(C(=O)Br)NC1 < NCSC1(Br)CNC1=C=O
0, 12 ± 1, 22 ± 1, 44 ± 1

---

O=C(O)CC(=O)OCCl < O=C(C=C(O)O)OCCl < O=C(O)/C=C(\O)OCCl
0, 7 ± 1, 10 ± 1